Calculated relative energies of isomers, kcal/mol (gas phase, electronic energies; best shapes found; machine-learned potential, ±0.6 kcal/mol)

O=C/C(C(=O)O)=C(\F)OCO < O=C/C(C(=O)F)=C(\O)OCO < O=C(O)/C(=C/O)[C@@]1(F)O[C@H]1O
0.0, 1.6, 2.7

ClCc1cnco1 < C=C1OC=NC1Cl < C=C1C=NC(Cl)O1 < Cl/C=C1/C=NCO1 < Cl/C=C1\C=NCO1 < O=CN=C=CCCl ≈ [C-]#[N+]/C=C(\O)CCl < O/C=N\C=C=CCl
0.0, 13.1, 13.3, 16.1, 17.2, 28.0, 28.0, 38.9

CC1=C(C)C(C)C=CC1=O < CC1=C(C)C(C)C(=O)C=C1 < C/C=C(C)/C(C)=C\C=C=O
0.0, 2.5, 30.8

CC(=N)C(S)/C=N/O < CC(=N)C(C)(S)N=O ≈ C/C(N)=C(\S)CN=O < CC(=N)C(S)CN=O < C=NO[SH+][CH-]C(C)=N
0.0, 14.4, 14.4, 15.5, 50.9

N[C@@]1(O)C[C@H]2C[C@H]2O1 < C[C@@H]1C=C[C@@H](NO)O1 < O/N=C/C[C@H]1C[C@H]1O < ON[C@@H]1C[C@H]2C[C@H]2O1 < ONC(O)CC1C=C1
0.0, 32.1, 42.9, 43.6, 74.5

C[C@@H]1C[C@H](N=[N+]=[N-])CC1=O < C=CCC(C)C(=O)N=[N+]=[N-] < C=CCC(C)c1nnno1
0.0, 7.1, 20.2